Addition, calculated barrier and reaction energy (gas phase, no zero-point energy; relative to separate molecules; closed-shell steps only)

(barrier, reaction energy; kJ/mol)
N/C(O)=C\NO.O=C1COOC1 | N/C(O)=C\NOC1(O)COOC1 | 152 ± 4 | -59 ± 4
C=C1CC(=N)C1.C=C1N=N1 | C=C1C=C(NCC2N=N2)C1 | 166 ± 3 | -142 ± 3
N/C(O)=C\NO.O=C1COOC1 | NC(=O)C(NO)C1(O)COOC1 | 6 ± 4 | -168 ± 4
C=CNCNO.SP1C=CCC1 | C=CNCN(O)C1CCP(S)C1 | 193 ± 4 | -74 ± 4
CCC#CP.O=C(O)OCS | CCC(C#[PH2])OC(=O)OCS | 202 ± 3 | 127 ± 3
C=C(P)CCO.N#COCN1NO1 | OCCC(=P)C/N=C/OCN1NO1 | 144 ± 4 | -86 ± 4
C/N=C/C(=N)F.C=C(C)P(C)Cl | C=N[C@H](C[C@H](C)P(C)Cl)C(=N)F | 126 ± 4 | -81 ± 4
C/C(Cl)=C(/N)Br.OCCCCF | C[C@](Cl)([C@H](CF)CCO)[C@@H](N)Br | 405 ± 4 | -83 ± 4
CC([SiH3])NN.Oc1ncc[nH]1 | C[C@H](NN)[SiH2][C@@]1(O)N=CCN1 | 173 ± 3 | 8 ± 3
NC1=CCP1F.O=C1CC1OP | N[C@]1([C@]2(O)C[C@@H]2OP)C=CP1F | 126 ± 4 | -112 ± 4
CCC(=N)S.COCCON | CCC(N)(S)NOCCOC | 181 ± 3 | -69 ± 3
N#CSSCO.S=CC1CN=N1 | OCSS/C=N/S/C=C1\CN=N1 | 138 ± 4 | -25 ± 4
C/C=C\N=S.O=C(O)O | C/C=C\NSOC(=O)O | 21 ± 9 | -82 ± 9
C=C1NC1(O)Br.CC(F)(S)CF | C[C@]1(S[C@@](C)(F)CF)N[C@]1(O)Br | 178 ± 4 | -147 ± 4
C=CC(=N)C#N.CNC(F)CCl | C=C[C@](N)(C#N)N(C)[C@H](F)CCl | 220 ± 4 | -36 ± 4
C=C/C=C(\F)Br.N/C=N/OCO | C=CCC(F)(Br)N/C=N/OCO | 256 ± 4 | -84 ± 4
C=CC(Cl)PO.OC1=NCC1Br | C[C@H]([C@@H](Cl)PO)[C@]1(O)N=C[C@H]1Br | 174 ± 4 | -76 ± 4
C/C=C(/C)NP.N=C=C(O)ON | C/C(=N\P)[C@H](C)[C@@](O)(C=N)ON | 134 ± 4 | -187 ± 4
C=CC(C)OP.Cc1nc(F)c(O)o1 | C=C[C@H](C[C@]1(C)N=C(F)[C@@H](O)O1)OP | 253 ± 4 | -65 ± 4
C/C=C\N(C)P.NC(O)=C=C=S | C/C=C\N(C)PC(S)=C=C(N)O | 188 ± 4 | -39 ± 4
N/C(O)=C\N=O.S=C1CC2=C1C2 | N=C(O)[C@H](N=O)[C@@]12CC(=S)[C@@H]1C2 | -7 ± 4 | -373 ± 4
CC(O)C(=O)Br.COC(=O)SN | CO[C@](O)(C[C@H](O)C(=O)Br)SN | 345 ± 4 | 10 ± 4
C=C=C(F)CO.NCN/N=C/Cl | C#C[C@](F)(CO)[C@@H](Cl)NNCN | 142 ± 4 | -75 ± 4
C/N=C(\Cl)OC.SN1CC1CCl | CN[C@](Cl)(OC)SN1C[C@H]1CCl | 122 ± 4 | -61 ± 4
C1=NC[C@H]2O[C@@H]12.S=C1CSC1S | S[C@@H]1SC[C@]1(S)[C@@H]1N=C[C@H]2O[C@H]21 | 109 ± 4 | -94 ± 4